[1,5] hydrogen shift, calculated barrier (gas phase, electronic energies; closed-shell steps only; machine-learned potential)

(barrier; kJ/mol)
- ClC1=CCN=N1 → ClC1=NN=CC1: 114 ± 2
- C#C/N=C1\NPC(C)(CC)O1 → C=C=NC1=NPC(C)(CC)O1: 146 ± 3
- C=NC1=C(C)C(=O)C(C)C1 → C=C1C(=O)C(C)C/C1=N/C: 161 ± 3
- C[SiH2]/C(C)=C(O)/N=C\N → C=C([SiH2]C)/C(O)=N\CN: 178 ± 3
- C=C=C(C)C(N)=S → C#C/C(C)=C(/N)S: 179 ± 2
- C/C=C/C=C(/C)S → CC/C=C/C(C)=S: 207 ± 2
- COC1=CNCN=C1 → COC1=CN=CNC1: 222 ± 2
- CC1=C(C(C)F)C(=S)C[SiH2]C1 → CC1=C[SiH2]CC(S)=C1C(C)F: 236 ± 3
- C=CC1=CN=COC1(Cl)SN → C=CC1=C[N-]COC1(Cl)[S+]=N: 257 ± 9
- C=C(C#CC(C)Cl)N=O → CC(Cl)=C=C=C(C)N=O: 288 ± 3
- C=C1CCC(N)=N1 → CC1=NC(N)=CC1: 320 ± 2
- CC/C=C/N=N → C/C=C/C=N/N: 336 ± 2